Calculated barriers (gas phase, no zero-point energy; machine-learned potential, ±3 kJ/mol)

C=C(/C=C\Oc1ccccc1)OC
* COC1=CC(Oc2ccccc2)C1, Ea = 225 kJ/mol  (ring closure (ring of 4))

C=C(/C=C\CCO)NC(C)=O
* CC(=O)N/C(C)=C/C=C/CO, Ea = 172 kJ/mol  ([1,5] hydrogen shift)
* C=C(/C=C\C)NC(C)=O.C=O, Ea = 401 kJ/mol  (loss of formaldehyde)